Calculated reactions, lowest barriers found (gas phase, electronic energies; products apart)

From CC#CC(Br)C/C(BN)=C/O
→ C=C(BN)C(O)C(C)=C=CBr: barrier 42.3 ± 0.8 kcal/mol   ΔE 8.4 ± 0.8 kcal/mol  ([3,3] sigmatropic shift)
→ Br.C=C=C=CC/C(BN)=C/O: barrier 47.5 ± 0.8 kcal/mol   ΔE 29.7 ± 0.8 kcal/mol  (loss of hydrogen bromide)
→ CC#C[C@@H](Br)C[C@@H](BN)C=O: barrier 54.6 ± 0.8 kcal/mol   ΔE -3.2 ± 0.8 kcal/mol  ([1,3] hydrogen shift)
→ CC#C[C@@H](Br)C[C@H](BN)C=O: barrier 56.4 ± 0.8 kcal/mol   ΔE -4.4 ± 0.8 kcal/mol  ([1,3] hydrogen shift)
→ C/C=C1/[C@H](/C(BN)=C/O)[C@H]1Br: barrier 80.8 ± 2.1 kcal/mol   ΔE 6.9 ± 0.8 kcal/mol
→ CC1=C[C@@H](Br)C=C(BN)[C@H]1O: barrier 87.2 ± 0.8 kcal/mol   ΔE -31.7 ± 0.8 kcal/mol
→ CC1=CC(Br)C/C(=C/O)BN1: barrier 87.9 ± 0.8 kcal/mol   ΔE -29.5 ± 0.8 kcal/mol